Isomers, calculated energies in kcal/mol (electronic energies, gas phase; best shapes found; ±0.6 kcal/mol)

isomer,energy
C=C(CC)COC(S)O[SiH3],0
CCC([SiH3])(CS)COC=O,1
CC[C@@]1([SiH3])CO[C@H](S)OC1,14
CCC([SiH3])(CO)COC=S,17

---

isomer,energy
C=C([O-])Cc1ccc(N)cc1,0
C=C(O)[CH-]c1ccc(N)cc1,17
C=C(O)Cc1c[c-]c(N)cc1,34
C=C([CH2-])Oc1ccc(N)cc1,39
[CH-]=C(O)Cc1ccc(N)cc1,42

---

isomer,energy
C=CC(=C=S)CN,0
NCC1=CCC1=S,2
N/C=C1\[C@H]2C[C@]12S,33
NCC1=CC=C1S,40

---

isomer,energy
O[C@]1(Br)C(F)=NC[C@H]1Cl,0
ON1CC=C(Br)C1(F)Cl,41
F[C@]12ON1C[C@@H](Cl)[C@@H]2Br,44
ON1CC(Cl)C(Br)=C1F,44
CC(Cl)/C(Br)=C(/F)N=O,60

---

isomer,energy
CCC(F)(Cl)CC(C)=N,0
CCC(F)(CCl)C(C)=N,1
C=C(N)C(F)(CC)CCl,7

---

isomer,energy
PCN/N=C1/NCCCS1,0
SCCC/N=C1/NNCP1,6
PCNN=C=NCCCS,25

---

isomer,energy
C/C([O-])=C\c1ccccc1,0
C=C([O-])Cc1ccccc1,9
C=C(O)[CH-]c1ccccc1,23
O=C1CC2=C[CH-]C=CC2C1,33
CC(=O)Cc1[c-]cccc1,36
C=C([CH2-])Oc1ccccc1,46
O=C1CC2(C=C[CH-]C=C2)C1,48
C=C(O)Cc1c[c-]ccc1,50
[CH-]=C(O)Cc1ccccc1,51
O=C1C[C-]2C=CC(C=C2)C1,61
O=C1CC2=CC(C=C[CH-]2)C1,68

---

isomer,energy
CN(C)/N=C\C1(S)CO1,0
C=C([O-])/C=[N+](/S)N(C)C,23
CN(C)N(S)/C=C1/CO1,25
C[NH+](C)N(S)/[C-]=C1/CO1,81

---

isomer,energy
CC(=S)C(C)(C)CF,0
C=C(C)C(C)(F)SC,0
CS/C(C)=C(\C)CF,5

---

isomer,energy
CC/N=C\C(=N/C)N(C)C,0
C=NC(C)/C(=N/C)N(C)C,7
C=NC=C(N(C)C)N(C)C,13
CN(C)C1(N(C)C)C=NC1,26